Lowest calculated barriers found (electronic energies, gas phase; products apart; ±2 kJ/mol)

{
  "reactant": "CCC(=S)C(Cl)N=O",
  "reactions_kj_mol": [
    {
      "product": "C/C=C1/SN(O)C1Cl",
      "barrier": 170,
      "reaction_energy": 10
    },
    {
      "product": "CC/C(S)=C(\\Cl)N=O",
      "barrier": 187,
      "reaction_energy": -33,
      "type": "[1,3] hydrogen shift"
    },
    {
      "product": "CC=C=S.O/N=C/Cl",
      "barrier": 192,
      "reaction_energy": 47
    },
    {
      "product": "CCC(=S)/C(Cl)=[NH+]\\[O-]",
      "barrier": 219,
      "reaction_energy": -37,
      "type": "[1,2] hydrogen shift"
    },
    {
      "product": "CCC1=C(Cl)N(O)S1",
      "barrier": 236,
      "reaction_energy": 22
    },
    {
      "product": "CCC(=S)/C(Cl)=N\\O",
      "barrier": 240,
      "reaction_energy": -64,
      "type": "[1,3] hydrogen shift"
    }
  ]
}

* * *

{
  "reactant": "NC1(OCNO)C=CO1",
  "reactions_kj_mol": [
    {
      "product": "N/C(=C/C=O)OCNO",
      "barrier": 12,
      "reaction_energy": -119,
      "type": "ring opening"
    },
    {
      "product": "NC1=CCO1.O=CNO",
      "barrier": 217,
      "reaction_energy": -4
    },
    {
      "product": "N=COC1(N)C=CO1.O",
      "barrier": 271,
      "reaction_energy": -122,
      "type": "loss of water"
    }
  ]
}

* * *

{
  "reactant": "NC(=O)C(Cl)Cl",
  "reactions_kj_mol": [
    {
      "product": "N=C(O)C(Cl)Cl",
      "barrier": 204,
      "reaction_energy": 52,
      "type": "[1,3] hydrogen shift"
    },
    {
      "product": "NC(O)=C(Cl)Cl",
      "barrier": 260,
      "reaction_energy": 80,
      "type": "[1,3] hydrogen shift"
    },
    {
      "product": "N[C@@]1(Cl)O[C@H]1Cl",
      "barrier": 276,
      "reaction_energy": 138
    },
    {
      "product": "Cl.O=C1NC1Cl",
      "barrier": 308,
      "reaction_energy": 203,
      "type": "loss of hydrogen chloride"
    },
    {
      "product": "[NH3+]C([O-])=C(Cl)Cl",
      "barrier": 318,
      "reaction_energy": 181,
      "type": "[1,3] hydrogen shift"
    },
    {
      "product": "ClCCl.N=C=O",
      "barrier": 354,
      "reaction_energy": 57,
      "type": "loss of isocyanic acid"
    }
  ]
}